Isomers, calculated energies in kcal/mol (gas phase, electronic energies; best shapes found; from a machine-learned potential)

| isomer | energy |
|---|---|
| CN[C@@H]1N[C@H](Br)[C@@](N)(Cl)C1=N | 0.0 |
| CNCC(=N)C(N)(Cl)C(=N)Br | 9.9 ± 0.8 |
| CN/C=C(/N)C(N)(Cl)C(=N)Br | 12.7 ± 0.8 |
| C/N=C/[C@@]1(N)[C@](N)(Cl)[C@]1(N)Br | 25.4 ± 0.8 |

| isomer | energy |
|---|---|
| S=C1C=COCC1 | 0.0 |
| C=CC(=S)/C=C\O | 5.5 ± 0.5 |
| SC1=CCOC=C1 | 9.8 ± 0.5 |
| C=CC(=S)CC=O | 10.5 ± 0.5 |
| C1=C2SC2COC1 | 33.2 ± 0.5 |
| SC1=C=COCC1 | 47.5 ± 0.5 |
| [S-]C1=CC[O+]=CC1 | 47.9 ± 0.5 |
| C1=C2CCOC1S2 | 65.8 ± 0.5 |

| isomer | energy |
|---|---|
| C=C(C#CCC)C(C)=O | 0.0 |
| C=C(O)C(=C)C#CCC | 10.2 ± 0.4 |
| CCC#CC1(C)CC1=O | 27.0 ± 0.4 |
| CCC1=C=C2CC2(C)O1 | 69.4 ± 0.4 |

| isomer | energy |
|---|---|
| CN(N)c1c([SiH3])[nH]sc1=N | 0.0 |
| CN(N)/C(C#N)=C(\[SiH3])NS | 9.8 ± 0.7 |
| CN(N)C(=C=N)/C([SiH3])=N/S | 35.4 ± 0.7 |

| isomer | energy |
|---|---|
| CP1ONSNCC1F | 0.0 |
| CP(ON)C(F)/C=N\S | 10.0 ± 2.1 |
| CP(ON)C(F)CN=S | 28.7 ± 2.1 |

| isomer | energy |
|---|---|
| C1CN2COC(C2)O1 | 0.0 |
| OCN1C=COCC1 | 6.0 ± 0.6 |
| OC[NH+]1C=CO[CH-]C1 | 78.1 ± 0.6 |